Calculated reactions (electronic energies, gas phase; closed-shell steps only; from a machine-learned potential)

C[C@H]1CC[C@H](C)[C@@H:1]([CH3:2])[O:3]C1 → C[C@@H](CC[C@H](C)[CH:1]=[CH2:2])C[OH:3] (rearrangement): broken C1–O3, C2–H4; formed O3–H4; reaction energy 13 ± 1 kcal/mol; barrier 72 ± 1 kcal/mol

C[C@H]1CC[C@H:1](C)[CH2:3][O:2][C@@H]1C → C[C@@H](CC[C:1](C)=[CH2:3])[C@@H](C)[OH:2] (rearrangement): broken C1–H4, O2–C3; formed O2–H4; reaction energy 9 ± 1 kcal/mol; barrier 84 ± 1 kcal/mol

C[C@H]1CC[C@H](C)[CH2:3][O:2][C@@H:1]1C → C[C@@H](CC[C@H](C)[CH:3]=[O:2])[CH2:1]C (rearrangement): broken C1–O2, C3–H4; formed C1–H4; reaction energy 0 ± 1 kcal/mol; barrier 89 ± 2 kcal/mol

C[C@H]1C[CH2:2][C@H:1](C)[CH2:4][O:3][C@@H]1C → C[C@@H](C/[CH:2]=[CH:1]/C)[C@@H](C)[OH+:3][CH2-:4] (rearrangement): broken C1–C4, C2–H5; formed O3–H5; reaction energy 97 ± 1 kcal/mol; barrier 103 ± 1 kcal/mol

C[C@@H]1CO[C@H](C)[C@@H:2]([CH3:3])[CH2:1]C1 → C[C@H](CO[C@H](C)[CH:2]=[CH2:3])C[CH3:1] (rearrangement): broken C1–C2, C3–H4; formed C1–H4; reaction energy 19 ± 1 kcal/mol; barrier 114 ± 1 kcal/mol